Isomers, calculated energies in kcal/mol (gas phase, no zero-point energy; best shapes found; machine-learned potential, ±0.7 kcal/mol)

C=C1C(=O)OC[C@@H]1[C@@H](C)S  0.0
C[C@H]1SCC2=C(O)OC[C@@H]21  8.9
C[C@H]1SCC(=C=O)[C@@H]1CO  16.8
C=C1[C@@H](C(C)=S)CO[C@@H]1O  22.7